Substituent effects on [R]C=CC#N with hydrogen fluoride (addition), computed (electronic energies, gas phase; relative to separate molecules; closed-shell steps only; lowest routes found; ±0.5 kcal/mol)

R = hydroxy: F.N#C/C=C/O → N=C=CC(O)F

| R | barrier relative to R = H (kcal/mol) | reaction energy (kcal/mol) |
|---|---|---|
| methoxy | -10 | 12 |
| hydroxy | -9 | 10 |
| ethyl | -4 | 13 |
| methoxymethyl | -3 | 14 |
| fluoromethyl | -2 | 13 |
| H | 0 | 14 |
(R = H: 62 kcal/mol)